Computed reactions, easiest found (gas phase, no zero-point energy; relative to separate molecules; products apart, ions in contact; closed-shell steps only; from a machine-learned potential)

CN.CP(C)CF
→ CNCP(C)C.F: energy change -30 ± 2 kJ/mol, Ea = 242 ± 2 kJ/mol

C=CN(C)C.CF
→ CC(CF)N(C)C: energy change -85 ± 2 kJ/mol, Ea = 259 ± 2 kJ/mol  (addition)
→ CCC(F)N(C)C: energy change -129 ± 2 kJ/mol, Ea = 276 ± 2 kJ/mol
→ F.[CH2-]/[N+](C)=C\CC: energy change 55 ± 2 kJ/mol, Ea = 276 ± 2 kJ/mol
→ C=C[N+](C)(C)C.[F-]: energy change 78 ± 2 kJ/mol, Ea = 290 ± 2 kJ/mol  (substitution at carbon)
→ C.C=C[N+](=C)[CH2-].F: energy change 163 ± 2 kJ/mol, Ea = 327 ± 2 kJ/mol  (loss of hydrogen fluoride)
→ CN(C)CCCF: energy change -89 ± 2 kJ/mol, Ea = 329 ± 2 kJ/mol  (addition)

C=C/C=C/OC.CSCC(=O)OC(C)=O
→ COC/C=C\CCC(=O)OC(=O)CSC: energy change -52 ± 4 kJ/mol, Ea = 262 ± 4 kJ/mol  (addition)
→ COC/C=C\CCSCC(=O)OC(C)=O: energy change -57 ± 4 kJ/mol, Ea = 264 ± 4 kJ/mol  (addition)

CC[C@@](C)([SiH3])[C@](O)(Cl)C(C)=N
→ CCC(C)([SiH3])C(=O)C(C)=N.Cl: energy change 12 ± 3 kJ/mol, Ea = 121 ± 3 kJ/mol  (loss of hydrogen chloride)
→ CC[C@@]1(C)[SiH2]N=C(C)[C@@]1(O)Cl.[H][H]: energy change -1 ± 3 kJ/mol, Ea = 196 ± 3 kJ/mol  (loss of hydrogen)
→ C=C(N)[C@@](O)(Cl)[C@](C)([SiH3])CC: energy change 9 ± 3 kJ/mol, Ea = 292 ± 3 kJ/mol  ([1,3] hydrogen shift)
→ CC[C@H](C)[C@@](Cl)(O[SiH3])C(C)=N: energy change -114 ± 3 kJ/mol, Ea = 307 ± 3 kJ/mol
→ CCC(C)C(=O)C(C)=N.[SiH3]Cl: energy change -93 ± 3 kJ/mol, Ea = 307 ± 3 kJ/mol
→ CC#N.CC[C@@](C)([SiH3])[C@H](O)Cl: energy change 10 ± 3 kJ/mol, Ea = 414 ± 3 kJ/mol
→ C.CC[C@@](C)([SiH3])[C@](O)(Cl)C#N: energy change 42 ± 3 kJ/mol, Ea = 428 ± 3 kJ/mol  (loss of methane)